Dissociation: 6 computed examples (electronic energies, gas phase; closed-shell steps only)

(barrier; kJ/mol)
CS[C@](C)(O)[C@](C)(N)Br | CSC(C)(O)C(C)=[NH2+].[Br-] | 79 ± 3
CC/C=C/OC(N)Br | CC/C=C/OC=[NH2+].[Br-] | 51 ± 2
CNN(C)C#CSN(C)P | CNN(C)C#C[S-].C[N+]#[PH2] | 185 ± 9
CSC(C)SNC=S | C/C=[S+]\C.S=CN[S-] | 243 ± 9
ClN1NC2=NSN=C21 | N1=[NH+]C2=NSN=C12.[Cl-] | 174 ± 9
CC[C@H](O)[C@@H](N)ON | CCC(O)C=[NH2+].N[O-] | 257 ± 9